Calculated reactions, lowest barriers found (electronic energies, gas phase; products apart; closed-shell steps only; from a machine-learned potential)

Reactant: C=C=C1CCC(=O)C1C
Product: C=CC(=O)CCC#CC
Barrier: 2.37 ± 0.02 eV
Reaction energy: 0.68 ± 0.02 eV

Reactant: C=C=C1CCC(=O)C1C
Product: C=C=C1CCC(O)=C1C
Barrier: 3.17 ± 0.02 eV
Reaction energy: 0.21 ± 0.02 eV

Reactant: C=C=C1CCC(=O)C1C
Product: C=C=C1CC=C(O)C1C
Barrier: 3.26 ± 0.02 eV
Reaction energy: 0.47 ± 0.02 eV

Reactant: C=C=C1CCC(=O)C1C
Product: C=C=C(CC)C(C)=C=O
Barrier: 3.37 ± 0.02 eV
Reaction energy: 0.83 ± 0.02 eV

Reactant: C=C=C1CCC(=O)C1C
Product: C=C[C@@]12C[C@@H]1C(=O)[C@@H]2C
Barrier: 3.54 ± 0.09 eV
Reaction energy: 0.58 ± 0.02 eV

Reactant: C=C=C1CCC(=O)C1C
Product: C=C=C(C=C)CCC=O
Barrier: 3.58 ± 0.02 eV
Reaction energy: 0.91 ± 0.02 eV

Reactant: C=C=C1CCC(=O)C1C
Product: C=C=C(CC)CC=C=O
Barrier: 3.79 ± 0.02 eV
Reaction energy: 0.99 ± 0.02 eV


Reactant: C=C(N)CC(=N)N=C=O
Product: C=C(C)N.N#CN=C=O
Barrier: 1.97 ± 0.03 eV
Reaction energy: 0.98 ± 0.03 eV

Reactant: C=C(N)CC(=N)N=C=O
Product: C=C1CC(N)=NC(=O)N1
Barrier: 2.58 ± 0.03 eV
Reaction energy: -0.82 ± 0.03 eV

Reactant: C=C(N)CC(=N)N=C=O
Product: N=C1CC(=N)NC(=O)C1
Barrier: 2.64 ± 0.03 eV
Reaction energy: -0.77 ± 0.03 eV

Reactant: C=C(N)CC(=N)N=C=O
Product: N=C1C=C(N)CC(=O)N1
Barrier: 2.74 ± 0.03 eV
Reaction energy: -1.04 ± 0.03 eV

Reactant: C=C(N)CC(=N)N=C=O
Product: CC(=N)CC(=N)N=C=O
Barrier: 2.90 ± 0.03 eV
Reaction energy: -0.12 ± 0.03 eV

Reactant: C=C(N)CC(=N)N=C=O
Product: C=C1CC(=N)NC(=O)N1
Barrier: 2.92 ± 0.03 eV
Reaction energy: -0.99 ± 0.03 eV

Reactant: C=C(N)CC(=N)N=C=O
Product: NC12CNC(=NC1=O)C2
Barrier: 3.44 ± 0.03 eV
Reaction energy: 2.32 ± 0.03 eV

Reactant: C=C(N)CC(=N)N=C=O
Product: C=C=N.CC(=N)N=C=O
Barrier: 4.85 ± 0.03 eV
Reaction energy: 1.30 ± 0.03 eV


Reactant: C/C=C/SC#C/C(C)=N/C
Product: CC1=C=C2S[C@@H]2[C@@H](C)N1C
Barrier: 1.99 ± 0.03 eV
Reaction energy: 0.91 ± 0.03 eV

Reactant: C/C=C/SC#C/C(C)=N/C
Product: C/C=C/N(C)C(C)=C=C=S
Barrier: 2.77 ± 0.03 eV
Reaction energy: -0.62 ± 0.03 eV


Reactant: C[C@@H]1C[C@H]1C(=C=S)N=O
Product: C[C@@H]1C[C@H]2C(=S)C2=NO1
Barrier: 2.30 ± 0.03 eV
Reaction energy: 0.45 ± 0.03 eV

Reactant: C[C@@H]1C[C@H]1C(=C=S)N=O
Product: C=CC/C=C(\C=S)N=O
Barrier: 2.53 ± 0.09 eV
Reaction energy: -0.12 ± 0.03 eV


Reactant: C=C1OC1ON
Product: NOC1CC1=O
Barrier: 0.87 ± 0.02 eV
Reaction energy: 0.04 ± 0.02 eV

Reactant: C=C1OC1ON
Product: NCC(=O)C=O
Barrier: 1.86 ± 0.09 eV
Reaction energy: -3.03 ± 0.02 eV

Reactant: C=C1OC1ON
Product: C=C=O.N.[C-]#[O+]
Barrier: 3.15 ± 0.02 eV
Reaction energy: -2.49 ± 0.02 eV


Reactant: NCC1(N)CC1
Product: C=CC(N)CN
Barrier: 2.98 ± 0.02 eV
Reaction energy: -0.14 ± 0.02 eV

Reactant: NCC1(N)CC1
Product: NCC1([NH3+])[CH-]C1
Barrier: 3.09 ± 0.02 eV
Reaction energy: 2.95 ± 0.02 eV


Reactant: CCO/C=C(\O)NC
Product: CCO/C=C(\[O-])[NH2+]C
Barrier: 1.82 ± 0.02 eV
Reaction energy: 1.00 ± 0.02 eV

Reactant: CCO/C=C(\O)NC
Product: CCOC=C=NC.O
Barrier: 3.02 ± 0.02 eV
Reaction energy: 1.18 ± 0.02 eV


Reactant: C=C1SC[C@@H](CN)[C@@H]1CN
Product: C=N.CC1=CC(CN)CS1
Barrier: 2.17 ± 0.03 eV
Reaction energy: 0.90 ± 0.03 eV

Reactant: C=C1SC[C@@H](CN)[C@@H]1CN
Product: C=C1SCC(CN)C1=C.N
Barrier: 2.75 ± 0.03 eV
Reaction energy: 0.55 ± 0.03 eV

Reactant: C=C1SC[C@@H](CN)[C@@H]1CN
Product: C=C1CSC(=C)C1CN.N
Barrier: 3.11 ± 0.03 eV
Reaction energy: 0.64 ± 0.03 eV